[1,5] shift of a group: 12 computed examples (electronic energies, gas phase; closed-shell steps only; machine-learned potential, ±0.6 kcal/mol)

(reaction energy; kcal/mol)
C=C(C)C([O-])C(=O)CS(C)(=O)=O | C=C(C)C(OC)C(=O)CS(=O)[O-] | -11
CN(C)C1C=CN=C1O | CN(C)C1(O)C=CC=N1 | 4
C=CC(C)=C=NC | CC/C=C(/C)C#N | -32
CS(=O)(=O)CC(=O)C[O-] | COCC(=O)CS(=O)[O-] | -15
CSC1NC(C)=CC1=O | CSC1O/C1=C/C(C)=N | 48
C=CC(Cl)=C=C(C)C | CC#C/C(Cl)=C\CC | 0
CC1=C(O)C=NC1(C)Br | CC1=NC=C(O)C1(C)Br | 3
CC1=C(O)C=NC1(C)Br | Cc1c(O)cn(C)c1Br | 1
CC1=C(O)C=NC1(C)Br | CC1(C)C(O)=CN=C1Br | 4
O=C(C[O-])CC1CC1 | O=C1C[CH-]CCOC1 | 15
CC(=S)C1=C=CC=CO1 | CC(=S)C1C=CC#CO1 | 44
C#CC(=C=C(O)NCC)CC | CCNC#CC(=C=CO)CC | 6